Loss of acetic acid, calculated barrier and reaction energy (electronic energies, gas phase; products apart; closed-shell steps only)

barrier, reaction energy in kcal/mol
C=C(O)O[C@]1(CCl)C[C@@H]1C>>CC(=O)O.CC1C/C1=C/Cl  49.3 ± 0.7  -1.3 ± 0.7
CC(=O)OC1(C)CC1>>CC(=O)O.CC1=CC1  61.0 ± 0.3  38.5 ± 0.3
CC(=O)OC1(C)CC1>>C=C1CC1.CC(=O)O  57.0 ± 0.3  27.0 ± 0.3
C#C[C@H](OC=O)O[C@@H](C)O>>C=C=COC=O.CC(=O)O  48.3 ± 0.5  -9.4 ± 0.4
C=C(O)O[C@]1(CCl)C[C@@H]1C>>CC(=O)O.CC1C/C1=C\Cl  46.2 ± 0.7  -1.2 ± 0.7
[BH3-][SH+]COC(C)=O>>CC(=O)O.[BH3-][S+]=C  46.4 ± 0.5  15.8 ± 0.5